Computed reactions and their energies (gas phase, no zero-point energy; products apart; closed-shell steps only; machine-learned potential)

# NC1=N[C@@]23C=C[C@]2(O3)[C@@H]1Br
  NC(=C\Br)/N=C1/C=CC1=O   energy change -150 ± 3 kJ/mol
  N=C1N[C@]23C=C[C@]2(O3)[C@@H]1Br   energy change 0 ± 3 kJ/mol  ([1,3] hydrogen shift)
  N=C1N=C2CC=C(O2)C1Br   energy change -3 ± 3 kJ/mol

* * *

# C/C(=C\C=O)C1(C)CC1
  C=C(/C=C\O)C1(C)CC1   energy change 30 ± 2 kJ/mol  ([1,5] hydrogen shift)
  CC1(C2C=COC2)CC1   energy change 16 ± 2 kJ/mol
  CC(=C=CO)C1(C)CC1   energy change 99 ± 2 kJ/mol  ([1,3] hydrogen shift)
  CC1(/C=C/O)CC12CC2   energy change 103 ± 2 kJ/mol

* * *

# O=CCC1(O)C=N1
  N=CC(=O)CC=O   energy change -120 ± 2 kJ/mol
  C=C(O)/C=N\C=O   energy change -106 ± 2 kJ/mol
  N=C/C(O)=C/C=O   energy change -142 ± 2 kJ/mol
  C=NC(=O)CC=O   energy change -121 ± 2 kJ/mol
  [CH]/N=C(\O)CC=O   energy change 69 ± 2 kJ/mol  (ring opening)
  O[C@@H]1C[C@@]2(C=N2)O1   energy change 51 ± 2 kJ/mol
  O[C@@]12C=CO[C@@H]1N2   energy change -33 ± 2 kJ/mol

* * *

# CC[C@@]1(S)NC[C@]1(C)O
  CC[C@@]1([S-])[NH2+]C[C@]1(C)O   energy change 30 ± 3 kJ/mol  ([1,3] hydrogen shift)
  CCC1=NCC1(C)O.S   energy change 70 ± 3 kJ/mol  (loss of hydrogen sulfide)
  C=C1CNC1(S)CC.O   energy change 78 ± 3 kJ/mol  (loss of water)
  CCC1(S)NC=C1C.O   energy change 76 ± 3 kJ/mol  (loss of water)
  CCC(S)(NC)C(C)=O   energy change -49 ± 3 kJ/mol

* * *

# CC=C=C(C)C(C)(C)Br
  Br.CC#CC(C)=C(C)C   energy change 74 ± 3 kJ/mol  (loss of hydrogen bromide)
  C=C(C)Br.CC#CCC   energy change 112 ± 3 kJ/mol
  CC1=C[C@@H](C)C[C@]1(C)Br   energy change -127 ± 3 kJ/mol

* * *

# C[C@@H]1C=N[C@H]2C1=CCN2N
  C[C@@H]1C=NC=C1[C@@H]1CN1N   energy change 68 ± 3 kJ/mol  ([1,3] shift of a group)
  C=C[C@@]12[C@H](C)C=N[C@@H]1N2N   energy change 74 ± 3 kJ/mol  ([1,3] shift of a group)
  CC1CN=C/C1=C\C=N\N   energy change -39 ± 3 kJ/mol

* * *

# C/C=C(\ON)C(C)OC
  C=C/C(=C/C)ON.CO   energy change 71 ± 3 kJ/mol  (loss of methanol)

* * *

# CPCC1=NCCC1C
  C=C1NCCC1C.C=P   energy change 154 ± 3 kJ/mol
  C[C@@H]1CCN[C@@]12CP2C   energy change 60 ± 3 kJ/mol
  CP/C=C1\NCCC1C   energy change 13 ± 3 kJ/mol  ([1,3] hydrogen shift)
  C.CPCC1=NCC=C1   energy change 68 ± 3 kJ/mol  (loss of methane)
  C=NC(CPC)C(=C)C   energy change 111 ± 3 kJ/mol
  CCCCN=C=CPC   energy change 110 ± 3 kJ/mol
  CC1CCN=C1P(C)C   energy change -13 ± 3 kJ/mol

* * *

# S=C=C1CCSC1
  S=CC1=CSCC1   energy change -53 ± 2 kJ/mol  ([1,3] hydrogen shift)
  C=C(C=S)CC=S   energy change 46 ± 2 kJ/mol
  C=CC(=C=S)CS   energy change 61 ± 2 kJ/mol
  C=CSCC#CS   energy change 135 ± 2 kJ/mol
  C=C1CC1=S.C=S   energy change 281 ± 2 kJ/mol

* * *

# CC(OC=C=N)ON(C)C
  C=CON(C)C.N=CC=O   energy change 6 ± 3 kJ/mol
  C#CN.CC(=O)ON(C)C   energy change -7 ± 3 kJ/mol
  C=NC.CC(O)OC=C=N   energy change -70 ± 3 kJ/mol
  C=COC=C=N.CN(C)O   energy change 108 ± 3 kJ/mol

* * *

# CCOC(O)(O)F
  CCOC(=O)O.F   energy change -23 ± 2 kJ/mol  (loss of hydrogen fluoride)
  CCOC(=O)F.O   energy change 5 ± 2 kJ/mol  (loss of water)
  CCO.O=C(O)F   energy change 26 ± 2 kJ/mol  (loss of ethanol)
  CCF.O=C(O)O   energy change -12 ± 2 kJ/mol

* * *

# CC1=C(C=N)CC1
  C=C1CC/C1=C/N   energy change 15 ± 2 kJ/mol  ([1,5] hydrogen shift)
  C=C(C)C(=C)C=N   energy change -18 ± 2 kJ/mol  (ring opening)
  C=C=C(C=N)CC   energy change 28 ± 2 kJ/mol
  C[C@@]12C[C@@H]1/C2=C\N   energy change 133 ± 2 kJ/mol
  CC1=CC/C1=C/N   energy change 23 ± 2 kJ/mol  ([1,5] hydrogen shift)
  C#N.CC1=CCC1   energy change 62 ± 2 kJ/mol  (loss of hydrogen cyanide)